Loss of ethylene, calculated barrier (gas phase, electronic energies; closed-shell steps only; from a machine-learned potential, ±0.6 kcal/mol)

(barrier; kcal/mol)
- CCC(C)([SiH3])C(O)=C=N → C/C([SiH3])=C(/O)C=N.C=C: 53.5
- C=CC(Cl)(CC)C(C)=O → C/C=C(\Cl)C(C)=O.C=C: 57.7
- C=CC(Cl)(CC)C1(C)CC1 → C/C=C(\Cl)C1(C)CC1.C=C: 60.6
- CCC=C=C(CO)CS → C#CC(CO)CS.C=C: 63.7
- CCO[C@@H]1OP(C)[C@@H]1C → C=C.C[C@@H]1[C@H](O)OP1C: 69.1
- CCSC1(O)CN1 → C=C.OC1(S)CN1: 74.5